[1,5] shift of a group, calculated (gas phase, no zero-point energy; closed-shell steps only; from a machine-learned potential)

(barrier; eV)
C=C1CC(N)(OC)N=C1C>>COC1=NC(C)=C(CN)C1  2.95 ± 0.03
SCS[C@]12OC[C@H]1O2>>[O-]C12OCC1[SH+]CS2  1.31 ± 0.03
C=NC(=O)C1=CC(C)C(C)=N1>>C=NC(=O)C1=NC(C)=CC1C  1.96 ± 0.03
CC(C)=C=C/C=C/N>>CC#C/C=C\C(C)N  3.19 ± 0.09
C=N/C(C)=N\C(C)(C)O>>CC/N=C(C)\N=C(\C)O  2.52 ± 0.03
C=N/C(C)=N\C(C)(C)O>>CC(C)=N/C(C)=N\CO  1.18 ± 0.03
C=NC(=O)C1=CC(C)C(C)=N1>>C=NC(=O)C1=NC(C)(C)C=C1  1.73 ± 0.03
CP1CN=C(C(C)(C)F)C=N1>>CN1CP=NC=C1C(C)(C)F  2.72 ± 0.03
C=C1N=C=CC=CO1>>C=C1N=C1/C=C\C=O  1.98 ± 0.02
COC1=CC(C)(C)C(C)=C1F>>COC1=C(F)C(C)=C(C)C1C  2.29 ± 0.03